Loss of fluoromethane: 6 computed examples (gas phase, no zero-point energy; products apart; closed-shell steps only; ±0.6 kcal/mol)

barrier, reaction energy in kcal/mol
CC(=C=O)N(O)CF>>CC1=NOC1=O.CF  85.3  1.4
CNN(CN)C(N)CF>>CF.CNN(C=N)CN  113.5  15.5
CCC1(F)OCOCO1>>C=C1OCOCO1.CF  114.5  43.1
CN(C#[O+])[B-](F)(F)F>>CF.O=C=NB(F)F  69.5  22.8
CN(C=O)CF>>C=NC=O.CF  98.5  35.3
CC[C@H](F)[C@@H](S)CF>>CCC(F)C=S.CF  88.2  27.8